Calculated reaction energies (electronic energies, gas phase; reactants and products apart; closed-shell steps only)

# C=C(C)C#N.[SiH4]
- CC(C)=C=N[SiH3]: energy change -0.77 ± 0.02 eV
- C=C(C)/C=N/[SiH3]: energy change -1.01 ± 0.02 eV
- CC(C#N)C[SiH3]: energy change -1.22 ± 0.02 eV
- CC(C)([SiH3])C#N: energy change -1.24 ± 0.02 eV
- CC(=C=N)C[SiH3]: energy change -0.11 ± 0.02 eV
- C=C(C)C(=N)[SiH3]: energy change -0.45 ± 0.02 eV
- C=C(C#N)C[SiH3].[H][H]: energy change 0.28 ± 0.02 eV

# CNC(C)=C=C(C)F
- CC#CC(C)(F)NC: energy change -0.09 ± 0.02 eV
- C=C(C#CC)NC.F: energy change 0.49 ± 0.02 eV
- C/N=C(C)/C=C(\C)F: energy change -0.72 ± 0.02 eV
- C.C/N=C(\C)C#CF: energy change 1.71 ± 0.02 eV
- C.C=C(F)C#CNC: energy change 1.22 ± 0.02 eV

# BN(C)C(=S)/C(=C/F)N(C)O
- BN(C)C(=S)/C(=C/F)N=C.O: energy change -0.94 ± 0.03 eV

# COc1[nH]oc(=O)c1C
- COC(=N)C1(C)OC1=O: energy change -0.35 ± 0.03 eV
- CO/C(=N/O)C(C)=C=O: energy change 0.83 ± 0.03 eV
- CC1(C)C(=O)NOC1=O: energy change -0.96 ± 0.03 eV
- CC1=C([O-])O[NH+](C)C1=O: energy change -0.10 ± 0.03 eV
- COc1noc(O)c1C: energy change -0.05 ± 0.03 eV

# C#N.CN(C)C
- [C-]#[N+]CN(C)C.[H][H]: energy change 1.11 ± 0.02 eV
- C/N=C\N(C)C: energy change -0.33 ± 0.02 eV
- CN(C)CC=N: energy change -0.38 ± 0.02 eV

# N.N#CCN
- N=C(N)CN: energy change -0.50 ± 0.02 eV